Loss of bromide, calculated barrier (electronic energies, gas phase; relative to separate molecules; closed-shell steps only; from a machine-learned potential)

barrier in kJ/mol
- N=C([O-])CBr → O=C1CN1.[Br-]: 94 ± 2
- CC(N)(N)S.COC(=O)Br → C[NH2+]C(C)(N)S.O=C=O.[Br-]: 126 ± 3
- CC/C(CC(C)Br)=N\C → C=CC/C(CC)=[NH+]/C.[Br-]: 217 ± 3
- CCC(Br)C(=O)NCF → C/C=C/C(O)=[NH+]/CF.[Br-]: 232 ± 3
- C#CN(S)C1(Br)CN1CC → C#CN(S)C1=C[NH+]1CC.[Br-]: 247 ± 3
- C[C@@H]1C=N[C@H](C)[C@H](Br)[SiH2][C@H]1C → C[C@@H]1C=[SiH][C@@H](C)[C@H](C)C=[NH+]1.[Br-]: 279 ± 9